Calculated reactions, lowest barriers found (electronic energies, gas phase; reactants and products apart; closed-shell steps only)

Reactant: CC1(C)C(=C=S)C1F
Product: C=C(C)C(F)C#CS
Reaction energy: 6 ± 2 kJ/mol
Barrier: 144 ± 2 kJ/mol

Reactant: CC1(C)C(=C=S)C1F
Product: CC1(C)C(=S)/C1=C\F
Reaction energy: 30 ± 2 kJ/mol
Barrier: 178 ± 9 kJ/mol

Reactant: CC1(C)C(=C=S)C1F
Product: CC(C)(F)C=C=C=S
Reaction energy: -39 ± 2 kJ/mol
Barrier: 204 ± 9 kJ/mol

Reactant: CC1(C)C(=C=S)C1F
Product: CC(C)=C(F)C=C=S
Reaction energy: -78 ± 2 kJ/mol
Barrier: 216 ± 2 kJ/mol

Reactant: CC1(C)C(=C=S)C1F
Product: C=C(C)C(F)C=C=S
Reaction energy: -57 ± 2 kJ/mol
Barrier: 219 ± 2 kJ/mol

Reactant: CC1(C)C(=C=S)C1F
Product: C[C@@H]1CSC#C[C@@H]1F
Reaction energy: 57 ± 2 kJ/mol
Barrier: 253 ± 2 kJ/mol

Reactant: CC1(C)C(=C=S)C1F
Product: CC1(C)C=C1C(F)=S
Reaction energy: 30 ± 2 kJ/mol
Barrier: 286 ± 2 kJ/mol

Reactant: C=NC1=CN(O)COBO1
Product: C=NC1(O)C=NCOBO1
Reaction energy: -149 ± 3 kJ/mol
Barrier: 182 ± 9 kJ/mol

Reactant: C=NC1=CN(O)COBO1
Product: C=NC1C=[N+]([O-])COBO1
Reaction energy: 25 ± 3 kJ/mol
Barrier: 311 ± 3 kJ/mol

Reactant: C=C(C)ONS.SC1=C2CC2=CO1
Product: CC(C)(ONS)C12CC1=COC2=S
Reaction energy: -169 ± 4 kJ/mol
Barrier: 70 ± 4 kJ/mol

Reactant: COC(=O)/C=N/N.NNCC(O)F
Product: CO/C(O)=C/N(N)[C@@H](NN)[C@@H](O)F
Reaction energy: 55 ± 4 kJ/mol
Barrier: 296 ± 9 kJ/mol

Reactant: C=C(O)C1CS1.O=CSCS
Product: O/C(CC(O)SCS)=C1/CS1
Reaction energy: 1 ± 3 kJ/mol
Barrier: 160 ± 3 kJ/mol

Reactant: C=C(OCS)C(C)N=S
Product: C=S.CC(=O)C(C)N=S
Reaction energy: 27 ± 9 kJ/mol
Barrier: 145 ± 9 kJ/mol

Reactant: C=C(OCS)C(C)N=S
Product: C=C(O)C(C)N=S.C=S
Reaction energy: 73 ± 9 kJ/mol
Barrier: 191 ± 9 kJ/mol

Reactant: C=C(OCS)C(C)N=S
Product: C=C(OCS)/C(C)=[NH+]\[S-]
Reaction energy: -50 ± 9 kJ/mol
Barrier: 205 ± 9 kJ/mol

Reactant: C=C(OCS)C(C)N=S
Product: CC1=NSCC1OCS
Reaction energy: -160 ± 9 kJ/mol
Barrier: 225 ± 9 kJ/mol

Reactant: C=C(OCS)C(C)N=S
Product: C=C(OCS)/C(C)=N/S
Reaction energy: -81 ± 9 kJ/mol
Barrier: 242 ± 9 kJ/mol